Computed reactions and their energies (electronic energies, gas phase; products apart)

Reactions of CCCOC(C)=O
  C=CC.CC(=O)O   energy change +64 ± 1 kJ/mol  (loss of propene)
  C=C(O)OCCC   energy change +108 ± 1 kJ/mol  ([1,3] hydrogen shift)
  C=C=O.CCCO   energy change +173 ± 1 kJ/mol  (loss of ketene)
  CC1(O)CCCO1   energy change +31 ± 1 kJ/mol
  CC(=O)CCCO   energy change +48 ± 1 kJ/mol
  C[C@@H]1CO[C@]1(C)O   energy change +101 ± 1 kJ/mol
  C=O.CCC(C)=O   energy change +131 ± 1 kJ/mol  (loss of formaldehyde)
  CCC=O.C[C]O   energy change +338 ± 1 kJ/mol
  C.O=C1CCCO1   energy change +29 ± 1 kJ/mol  (loss of methane)


Reactions of CNC1N(C)C1(C)C
  C=NC(C)(C)CNC   energy change -43 ± 2 kJ/mol
  C=C(C)C(NC)NC   energy change -37 ± 2 kJ/mol
  C=NC(NC)C(C)C   energy change -54 ± 2 kJ/mol


Reactions of CC(=O)OCC[SiH3]
  CC1OCC[SiH2]O1   energy change -85 ± 2 kJ/mol
  C=C.CC(=O)O[SiH3]   energy change -15 ± 2 kJ/mol  (loss of ethylene)
  C=C[SiH3].CC(=O)O   energy change +68 ± 2 kJ/mol  (loss of acetic acid)
  C=C(O)OCC[SiH3]   energy change +109 ± 2 kJ/mol  ([1,3] hydrogen shift)
  C=C=O.OCC[SiH3]   energy change +173 ± 2 kJ/mol  (loss of ketene)
  C=O.CC(=O)C[SiH3]   energy change +125 ± 2 kJ/mol  (loss of formaldehyde)


Reactions of CC(=O)OCCC(F)(F)F
  C=CC(F)(F)F.CC(=O)O   energy change +74 ± 3 kJ/mol  (loss of acetic acid)
  CC(=O)OCC=C(F)F.F   energy change +135 ± 3 kJ/mol  (loss of hydrogen fluoride)
  C=C=O.OCCC(F)(F)F   energy change +167 ± 3 kJ/mol  (loss of ketene)
  CC1(F)OCCC(F)(F)O1   energy change +23 ± 3 kJ/mol
  C=O.CC(=O)CC(F)(F)F   energy change +142 ± 3 kJ/mol  (loss of formaldehyde)
  CC(=O)OCC(F)(F)CF   energy change +66 ± 3 kJ/mol